Ring closure (ring of 6), calculated reaction energy and barrier (gas phase, electronic energies)

(reaction energy, barrier; kJ/mol)
OCC/C=C\[CH+]c1ccc(Cl)cc1 → Clc1ccc(C2C=CCC[OH+]2)cc1: 15 ± 4, 29 ± 4
C=C=C(N)/N=N\C=O → C=C1OC=NN=C1N: -183 ± 2, 64 ± 2
C=C=C=NC(=C)CN → NCC1=NC#CCC1: 82 ± 2, 217 ± 3
CC#CC(=O)C(=C=S)N=O → CC1=C=C([O-])C(C#[S+])=NO1: 90 ± 9, 127 ± 9
C#C/N=C(/CSC)N=C(C)C → CSCC1=NC(C)(C)C=C=N1: 23 ± 3, 103 ± 3
C=CC(=C)/C(O)=C(/C)C=O → C=CC1=C(O)C(C)=COC1: -6 ± 2, 89 ± 2
C/C=C/C(S)=C\C(=C=O)N=O → CC1C=C(S)C=C(N=O)C1=O: -69 ± 9, 53 ± 3